Ring closure (ring of 5), calculated (electronic energies, gas phase; closed-shell steps only; machine-learned potential, ±3 kJ/mol)

barrier, reaction energy in kJ/mol
C=CN(N=C)[Si](C)(C)Br → C[Si](C)(Br)[N+]1=CCC[N-]1: 208, 16
C=C(C)B(CN)CC(C)N → CC1=[B-](CC(C)N)C[NH2+]C1: 148, 71
C=CNC(=C=S)C#N → N#CC1=C([S-])CC=[NH+]1: 54, -80
BC(N)(C#C)C(=O)/N=N/C → C#CC1(N)[BH2-][N+](C)=NC1=O: 19, -130
O=C(/C=C\c1ccco1)OCCF → O=C(OCCF)[C@@H]1C=C2C=C[C@@H]1O2: 372, 327